[1,5] shift of a group: 6 computed examples (gas phase, no zero-point energy; closed-shell steps only; ±3 kJ/mol)

(reaction energy; kJ/mol)
C=C(/C=C1\CS1)C(=S)ON>>NOC(=S)C1=CC(=S)CC1  -137
CC(=N)C(C)=C=C[Si](C)(O)F>>C#C/C(C)=C(/C)N[Si](C)(O)F  -36
CN=C=CC(C)=S>>CS/C(C)=C\C#N  -93
C=CCC(=C=C=S)CF>>C=CSC#CC(=C)CF  18
CN/C(=C\C(C)=N)SC>>CN/C(C)=C\C(=N)SC  -14
CC1=N/C(=C/F)CS1>>CC(=S)/N=C1\CC1F  193